Calculated barriers for different R in [R]C1=CC(=O)C=CC1=O with hydrogen fluoride (addition) (electronic energies, gas phase; relative to separate molecules; closed-shell steps only; lowest routes found; machine-learned potential, ±0.8 kcal/mol)

R = fluoromethyl: F.O=C1C=CC(=O)C(CF)=C1 → O=C1C=CC(=O)C(F)(CF)C1

| R | barrier relative to R = H (kcal/mol) | reaction energy (kcal/mol) |
|---|---|---|
| cyclopropyl | -4.5 | -4.1 |
| fluoromethyl | 2.6 | -3.6 |
| methylthio | -5.8 | -3.2 |
| chloromethyl | -2.3 | -5.4 |
| H | 0.0 | -4.7 |
| trimethylsilyl | -2.6 | -1.5 |
(R = H: 53.1 kcal/mol)